Easiest reactions found, calculated (electronic energies, gas phase; products apart, ions in contact; closed-shell steps only; from a machine-learned potential)

product, barrier, reaction energy (kJ/mol)

From C=CC(C=C)[Se]C
C[Se][C@H]1[C@H]2CC[C@H]21	259 ± 9	+50 ± 2
C=CC1([Se]C)CC1	279 ± 2	+20 ± 2
C#C.C/C=C/[Se]C	300 ± 2	+162 ± 2  (loss of acetylene)
C#C.C/C=C\[Se]C	303 ± 2	+160 ± 2  (loss of acetylene)
C=C/C(=C\C)[Se]C	339 ± 2	-14 ± 2  ([1,3] hydrogen shift)
C=C1[C@H](C)[C@@H]1[Se]C	344 ± 2	+65 ± 2
C[Se][C@H]1C=C[C@H]1C	429 ± 2	+28 ± 2

* * *

From C=CC([Se]C)C(C)=O
C[Se]C1(C(C)=O)CC1	273 ± 2	+18 ± 2
C=C/C([Se]C)=C(\C)O	285 ± 2	+16 ± 2  ([1,3] hydrogen shift)
C=CC([Se]C)C(=C)O	293 ± 2	+58 ± 2  ([1,3] hydrogen shift)
C[Se]C1CCCC1=O	303 ± 9	-72 ± 2
C/C=C/[Se]C.C=C=O	308 ± 2	+121 ± 2  (loss of ketene)
C#C.C[Se]/C=C(\C)O	315 ± 2	+218 ± 2  (loss of acetylene)

* * *

From SNNCCl
C=NNS.Cl	134 ± 2	+44 ± 1  (loss of hydrogen chloride)
[S-]N[NH2+]CCl	159 ± 1	+128 ± 2  ([1,3] hydrogen shift)
N=NCCl.S	175 ± 9	+37 ± 1  (loss of hydrogen sulfide)
Cl.SN1CN1	248 ± 2	+118 ± 1  (loss of hydrogen chloride)

* * *

From C=C/C(Cc1cccs1)=N/[OH2+]
C=C/C(Cc1ccc[sH+]1)=N/O	26 ± 3	+15 ± 3  (hydrogen shift)
C=C1C=CC=[S+]1.C=CC#N.O	47 ± 3	-159 ± 3
C=C/C(Cc1cccs1)=[NH+]/O	141 ± 3	-104 ± 3  ([1,2] hydrogen shift)

* * *

From CC=C=C1NN1C
C/C=C1/C(=N)N1C	97 ± 9	-131 ± 2  ([1,3] shift of a group)
C/C=C1\C(=N)N1C	107 ± 9	-129 ± 2  ([1,3] shift of a group)
CC=C=[C-]/[NH+]=N\C	154 ± 9	+25 ± 2  (ring opening)
CC=C=C1[N-][NH+]1C	189 ± 2	+78 ± 2  ([1,2] hydrogen shift)

* * *

From CC/C(Br)=C(/C)N
CCC(Br)C(C)=N	253 ± 2	-17 ± 2  ([1,3] hydrogen shift)
Br.CC=C=C(C)N	278 ± 2	+138 ± 2  (loss of hydrogen bromide)
C.C=C(Br)C(C)=N	293 ± 2	+70 ± 2  (loss of methane)
[CH2-]/C([NH3+])=C(\Br)CC	321 ± 2	+268 ± 2  ([1,3] hydrogen shift)

* * *

From COC(O)=C=C(O)C1=CN1
CO/C(O)=C1C(O)=C/1C=N	90 ± 3	-127 ± 3
COC([O-])=C=C(O)C1=[NH+]C1	101 ± 3	-80 ± 3  ([1,6] hydrogen shift)
CO/C(O)=C/C(O)=C1C=N/1	127 ± 3	-152 ± 3  ([1,5] hydrogen shift)
COC#CC(=O)C1=CN1.O	196 ± 3	+76 ± 3  (loss of water)

* * *

From CC(=O)C1(C)CCCS1
C/C(O)=C(\C)CCC=S	226 ± 3	+125 ± 3
CC(=O)/C(C)=C\CCS	280 ± 9	+78 ± 3
C=C(CCCS)C(C)=O	284 ± 9	+76 ± 3
C=CCC(C)(S)C(C)=O	328 ± 9	+83 ± 3
C=C=O.CC1CCCS1	383 ± 3	+123 ± 3  (loss of ketene)